Calculated reaction path (electronic energies, gas phase; machine-learned potential, ±1.5 kJ/mol)

O/C=N\CO → C=NC=O.O (loss of water)

10
reactant, positions in Å
O -0.05 -1.71 0.46
C -0.84 -1.06 -0.41
N -0.89 0.18 -0.68
C -0.05 1.11 0.03
O 1.23 0.62 0.44
H 0.60 -1.06 0.79
H -1.52 -1.74 -0.91
H 0.08 1.99 -0.60
H -0.55 1.41 0.95
H 1.79 0.58 -0.34

10
transition state, 102 kJ/mol above the reactant
O -0.12 -1.54 0.49
C -0.91 -1.06 -0.37
N -0.88 0.19 -0.81
C -0.26 1.07 -0.02
O 1.35 0.42 0.47
H 0.89 -0.52 0.61
H -1.62 -1.73 -0.85
H 0.05 2.00 -0.47
H -0.58 1.14 1.02
H 1.86 0.34 -0.34

10
product, +27 kJ/mol relative to the reactant
O -0.17 -1.61 -0.03
C -1.14 -1.02 -0.43
N -1.12 0.25 -1.01
C -0.72 1.23 -0.31
O 1.93 0.23 0.72
H 1.43 -0.54 0.42
H -2.13 -1.49 -0.46
H -0.65 2.21 -0.78
H -0.44 1.14 0.74
H 2.82 -0.09 0.85

Changing bonds at start, saddle and product (Å; atoms numbered as listed): O1–H6 0.97, 1.44, 1.97; C4–O5 1.43, 1.80, 3.02; O5–H6 1.83, 1.06, 0.97